Computed reactions, easiest found (electronic energies, gas phase; reactants and products apart; closed-shell steps only)

reaction, barrier, reaction energy (kcal/mol)
C=NC(C)(F)C(=N)NO -> C#N.C/C(F)=C(\N)NO | 60.4 ± 0.6 | 20.5 ± 0.6
C=NC(C)(F)C(=N)NO -> CN1N(O)C(=N)C1(C)F | 60.8 ± 2.1 | 27.9 ± 0.6
C=NC(C)(F)C(=N)NO -> C=NC(=C)C(=N)NO.F | 68.6 ± 0.6 | 17.5 ± 0.6
C=NC(C)(F)C(=N)NO -> C=NC(C)(F)C#N.NO | 84.0 ± 0.7 | 19.9 ± 0.6
CB[C@H](OC)[C@@H](S)Cl -> CB/C(=C/S)OC.Cl | 36.6 ± 0.6 | 3.5 ± 0.6
CB[C@H](OC)[C@@H](S)Cl -> CBSC(Cl)COC | 51.8 ± 0.6 | -23.5 ± 0.6
CB[C@H](OC)[C@@H](S)Cl -> CB/C=C(/S)Cl.CO | 62.6 ± 0.6 | 8.3 ± 0.6
CC(=O)C1=C(Br)CCCO1 -> C=C.C=C(Br)C(=O)C(C)=O | 53.0 ± 0.7 | 31.1 ± 0.7
CC(=O)C1=C(Br)CCCO1 -> C=C(O)C1=C(Br)CCCO1 | 68.5 ± 0.7 | 10.2 ± 0.7
CC(=O)C1=C(Br)CCCO1 -> C=CCC(Br)C(=O)C(C)=O | 71.1 ± 0.7 | 2.4 ± 0.7
CC(=O)C1=C(Br)CCCO1 -> C/C(O)=C1/OC[C@H]2C[C@@]12Br | 94.8 ± 0.7 | 18.6 ± 0.7
CC#CCC(=O)S -> CC#CCC(O)=S | 32.3 ± 0.5 | 3.4 ± 0.5
CC#CCC(=O)S -> C=C=CC.O=C=S | 37.8 ± 0.5 | -4.5 ± 0.5
CC#CCC(=O)S -> CC#C/C=C(/O)S | 64.7 ± 0.5 | 13.1 ± 0.5
CC#CCC(=O)S -> CC#CC=C=O.S | 65.4 ± 0.5 | 29.0 ± 0.5
CC#CCC(=O)S -> Cc1ccc(S)o1 | 67.9 ± 0.5 | -22.2 ± 0.5
CC#CCC(=O)S -> CC#CC.O=C=S | 71.5 ± 0.5 | -8.6 ± 0.5
CC#CCC(=O)S -> CC1=C=CC(S)O1 | 75.5 ± 0.5 | 44.9 ± 0.5
C[C@H]1NN=C[C@@H]1C(C)(C)F -> C=C(C)[C@H]1C=NN[C@@H]1C.F | 57.1 ± 0.7 | 18.4 ± 0.7
C[C@H]1NN=C[C@@H]1C(C)(C)F -> CC1[NH2+][N-]C=C1C(C)(C)F | 59.4 ± 0.7 | 36.0 ± 0.7
C[C@H]1NN=C[C@@H]1C(C)(C)F -> C[C@H]1N=[NH+][CH-][C@@H]1C(C)(C)F | 67.9 ± 0.7 | 23.3 ± 0.7
C[C@H]1NN=C[C@@H]1C(C)(C)F -> C/C=[NH+]\[N-]/C=C\C(C)(C)F | 70.3 ± 0.7 | 34.5 ± 0.7
C[C@H]1NN=C[C@@H]1C(C)(C)F -> C.CC(C)(F)C1C=NN=C1 | 85.1 ± 2.1 | 18.5 ± 0.7
C[C@H]1NN=C[C@@H]1C(C)(C)F -> C[C@H]1N=NC[C@@H]1C(C)(C)F | 112.1 ± 2.1 | 2.3 ± 0.7
FC1(P)BC1.O=c1nn[nH][nH]1 -> F.P=C1C[BH-]1Oc1nn[nH][nH+]1 | 46.6 ± 0.8 | -23.1 ± 0.8
C=C(O)C1=C(C)N(C)N1C -> C=C(O)C(=N\C)/C(C)=N/C | 24.6 ± 0.7 | -33.7 ± 0.7
C=C(O)C1=C(C)N(C)N1C -> C=C1/C(=C(\C)O)N(C)N1C | 43.0 ± 0.7 | -0.7 ± 0.7
C=C(O)C1=C(C)N(C)N1C -> C=C([O-])C1=[N+](C)N(C)C1C | 53.6 ± 0.7 | 17.2 ± 0.7
C=C(O)C1=C(C)N(C)N1C -> CN1C2=C(O)CC2(C)N1C | 59.0 ± 0.7 | 41.7 ± 0.7
CC[C@H](C)[C@@H](O)C=O -> CC[C@H](C)[C@H]1O[C@H]1O | 57.2 ± 0.3 | 15.8 ± 0.3
CC[C@H](C)[C@@H](O)C=O -> C=CCC.O/C=C\O | 57.9 ± 0.3 | 33.3 ± 0.3
CC[C@H](C)[C@@H](O)C=O -> CC/C(C)=C\C=O.O | 74.8 ± 0.3 | 8.7 ± 0.3
CC[C@H](C)[C@@H](O)C=O -> CCC(C)C=C=O.O | 84.5 ± 0.3 | 12.3 ± 0.3
O=C(O)CCC(=O)S -> O=C(O)CCC(O)=S | 32.0 ± 0.6 | 2.1 ± 0.6
O=C(O)CCC(=O)S -> O=C1CCC(O)(O)S1 | 41.4 ± 0.6 | 8.2 ± 0.6
O=C(O)CCC(=O)S -> OC1(O)CCC(=S)O1 | 42.7 ± 0.6 | 13.1 ± 0.6
O=C(O)CCC(=O)S -> O.O=C1CCC(=O)S1 | 48.2 ± 0.6 | 9.7 ± 0.6
O=C(O)CCC(=O)S -> O=C1CCC(O)(S)O1 | 50.3 ± 0.6 | 7.9 ± 0.6
O=C(O)CCC(=O)S -> OC1(O)CC=C(S)O1 | 53.2 ± 0.6 | 26.8 ± 0.6
O=C(O)CCC(=O)S -> OC1=CCC(O)(S)O1 | 56.2 ± 0.6 | 33.9 ± 0.6
O=C(O)CCC(=O)S -> CCC(=O)O.O=C=S | 75.8 ± 0.6 | -6.5 ± 0.6
C=C(O/C(Br)=C/C)C(C)C -> C#CC(C)C.CCC(=O)Br | 49.6 ± 0.7 | 10.9 ± 0.7
C=C(O/C(Br)=C/C)C(C)C -> C=C=C(C)C.CCC(=O)Br | 52.6 ± 0.7 | 8.7 ± 0.7
C=C(O/C(Br)=C/C)C(C)C -> CC(C)=C1C[C@H](C)[C@@H](Br)O1 | 63.2 ± 2.1 | -23.9 ± 0.7
C=C(O/C(Br)=C/C)C(C)C -> C=C(C(C)C)C(C)C(=O)Br | 71.0 ± 0.7 | -23.2 ± 0.7
C=CC(/C(C)=C/C)N(C)C -> C/C=C/C(C)=C/C.C=NC | 52.3 ± 0.8 | 8.6 ± 0.7
C=CC(/C(C)=C/C)N(C)C -> C=C1[C@H](C)CC[C@H]1N(C)C | 67.8 ± 2.1 | -15.9 ± 0.7
C=CC(/C(C)=C/C)N(C)C -> C[C@H]1C(N(C)C)=CC[C@H]1C | 70.3 ± 0.7 | -22.6 ± 0.7
C=CC(/C(C)=C/C)N(C)C -> C/C=C\N(C)C.CC#CC | 71.5 ± 0.7 | 30.9 ± 0.7
CC=C=C(CN)COC -> C=C(/C=C\C)CN.C=O | 46.0 ± 0.7 | -0.6 ± 0.6
CC=C=C(CN)COC -> C=C(/C=C/C)CN.C=O | 46.7 ± 0.6 | -5.1 ± 0.6
CC=C=C(CN)COC -> C=N.CCC#CCOC | 52.3 ± 0.6 | 24.2 ± 0.6
CC=C=C(CN)COC -> COCC1C=C(C)NC1 | 73.1 ± 0.6 | -29.1 ± 0.6
CC=C=C(CN)COC -> C=N.CC=C=CCOC | 77.3 ± 0.7 | 23.9 ± 0.6